[R]CC=O with nitrone ([3+2] cycloaddition): computed barriers for 7 substituents R (gas phase, electronic energies; relative to separate molecules; lowest routes found; ±0.7 kcal/mol)

R = acetyl: C=[N+](C)[O-].CC(=O)CC=O → CC(=O)CC1OCN(C)O1

| R | barrier (kcal/mol) | reaction energy (kcal/mol) |
|---|---|---|
| acetoxy | 5.7 | -19.9 |
| amino | 6.5 | -20.7 |
| acetyl | 5.8 | -20.7 |
| hydroxy | 6.0 | -19.0 |
| H | 8.5 | -19.1 |
| 2-thienyl | 4.2 | -21.5 |
| acetamido | 6.9 | -19.4 |